Computed reactions, easiest found (gas phase, electronic energies; products apart; closed-shell steps only)

# CSSSC(=O)OCO

| product | barrier (kJ/mol) | reaction energy (kJ/mol) | kind |
|---|---|---|---|
| C=O.CSSSC(=O)O | 101 ± 3 | 69 ± 3 | loss of formaldehyde |
| CSSOC(=S)OCO | 216 ± 3 | 130 ± 3 | [1,3] shift of a group |
| CSSOCO.O=C=S | 290 ± 9 | 69 ± 3 |  |


# C=CCC(S)(Cl)CONC

| product | barrier (kJ/mol) | reaction energy (kJ/mol) | kind |
|---|---|---|---|
| C=C/C=C(/S)CONC.Cl | 171 ± 3 | 50 ± 3 | loss of hydrogen chloride |
| C=CC/C(S)=C\ONC.Cl | 174 ± 3 | 54 ± 3 | loss of hydrogen chloride |
| C=CCC(=S)CONC.Cl | 192 ± 3 | 60 ± 3 | loss of hydrogen chloride |
| CNOC[C@]1(Cl)C[C@@H](C)S1 | 220 ± 9 | -32 ± 3 |  |
| CN1CCCC(S)(Cl)CO1 | 240 ± 3 | -79 ± 3 |  |
| C=CCC(S)(Cl)CO.C=N | 243 ± 3 | -85 ± 3 |  |